Calculated relative energies of isomers, kcal/mol (gas phase, electronic energies; best shapes found; ±0.9 kcal/mol)

isomer,energy
NCCSC(=O)CCN,0.0
NC/C=C(\O)SCCN,17.5
NCCSC1(O)CCN1,23.2

isomer,energy
O=CCSC(=O)Cc1ccc(Cl)cc1,0.0
O=C(Cc1ccc(Cl)cc1)S/C=C/O,7.9
O=CCSC(C=O)c1ccc(Cl)cc1,13.1
O=CCSC(=O)/C=C1/C=CC(Cl)=CC1,25.5

isomer,energy
C=C(C)CSC(=O)CCC#N,0.0
CC/C=C/SC(=O)CCC#N,2.2
N#CCCC(=O)SCC1CC1,8.6
N=C1CC1C(=O)SCC1CC1,46.1

isomer,energy
C#CCSC(=O)Cc1ccc(Cl)cc1,0.0
C=C=COC(=S)Cc1ccc(Cl)cc1,13.9
C#CCS/C(O)=C/c1ccc(Cl)cc1,13.9